Calculated reactions, lowest barriers found (gas phase, no zero-point energy; products apart; closed-shell steps only; machine-learned potential, ±0.7 kcal/mol)

reaction, barrier, reaction energy (kcal/mol)
CCCNC1=NC=CNC1 -> C=CC.N=C1CNC=CN1 | 57.2 | +20.6
CCCNC1=NC=CNC1 -> CCCNC1CN=CC=N1 | 57.7 | +12.2
CCCNC1=NC=CNC1 -> CCCNC1=CNCC=N1 | 58.0 | +12.7
CCCNC1=NC=CNC1 -> CCC/N=C1/CNCC=N1 | 75.8 | +8.6
CCCNC1=NC=CNC1 -> CCCN=C=N/C=C\NC | 94.9 | +20.8
CCCNC1=NC=CNC1 -> C=NC1=NC=CNC1.CC | 98.6 | +26.7